Ring closure (ring of 5), calculated barrier and reaction energy (gas phase, no zero-point energy; from a machine-learned potential)

barrier, reaction energy in kJ/mol
NCCOC(=S)Cl → [S-]C1(Cl)[NH2+]CCO1: 73 ± 2, 66 ± 2
S=CC(=S)C1=NC1 → [S-]C1=CS[N+]2=C1C2: 102 ± 9, 72 ± 9
CC(N)C(=C=N)C=C=N → CC(N)C1=CC(=N)N[C]1: 128 ± 3, -18 ± 3
C#CN(C)C(=C)C → CC1=[N+](C)[C-]=CC1: 168 ± 2, 34 ± 2
C#CNC(=C)C#N → N#CC1=[NH+][C-]=CC1: 172 ± 2, 64 ± 2